[R]CS(=O)(=O)Cl with acetylium (hydrogen transfer between molecules): calculated barriers for 6 substituents R (electronic energies, gas phase; relative to the pair in contact; products in contact; lowest routes found; ±0.6 kcal/mol)

R = hydroxy: CC#[O+].O=S(=O)(Cl)CO → C=C=O.O=S(=[OH+])(Cl)CO

| R | barrier (kcal/mol) | reaction energy (kcal/mol) |
|---|---|---|
| hydroxy | 33.1 | 25.6 |
| H | 33.2 | 25.2 |
| fluoro | 37.4 | 28.8 |
| chloro | 38.0 | 28.6 |
| carboxy | 40.9 | 31.4 |
| cyano | 42.9 | 32.4 |